Loss of hydrogen chloride: 25 computed examples (electronic energies, gas phase; reactants and products apart; closed-shell steps only; from a machine-learned potential)

reaction energy, barrier in kcal/mol
FC(F)(F)CC(Cl)CCl>>C=C(Cl)CC(F)(F)F.Cl  18.1 ± 0.6  68.8 ± 0.6
CC(C)(C)CC(Cl)CO>>CC(C)(C)C/C=C\O.Cl  15.9 ± 0.6  57.5 ± 0.6
Nc1ccc(CC(S)Cl)cc1>>Cl.Nc1ccc(/C=C/S)cc1  14.5 ± 0.8  47.7 ± 0.8
CC(O)Cl.S>>CC=O.Cl.S  11.4 ± 0.3  22.8 ± 0.4
C=CCC(Cl)CN(C)C>>C=C/C=C\CN(C)C.Cl  16.4 ± 0.6  57.9 ± 0.6
FC(F)(F)CCCl>>C=CC(F)(F)F.Cl  20.9 ± 0.5  66.2 ± 0.5
CC(S)Cl>>C=CS.Cl  18.5 ± 0.3  49.4 ± 0.3
C=CC(C)Cl>>CC1C=C1.Cl  51.6 ± 0.4  73.8 ± 0.4
CC(=O)OC(Cl)CB(O)O>>CC(=O)O/C=C/B(O)O.Cl  19.2 ± 0.7  46.2 ± 0.7
FC(Cl)Cc1ccncc1>>Cl.F/C=C\c1ccncc1  17.9 ± 0.7  59.5 ± 0.7
NCCC(Cl)CO>>Cl.NCCCC=O  9.2 ± 0.5  51.9 ± 0.5
C=C(C)CC(Cl)S(C)=O>>C=C(C)/C=C\S(C)=O.Cl  18.0 ± 0.6  64.0 ± 0.7
CC#CC(Cl)CO>>C=C=C=CCO.Cl  28.9 ± 0.5  55.3 ± 0.5
C[C@H](Cl)[C@](O)(S)Cl>>CC(Cl)C(=O)S.Cl  1.1 ± 0.5  26.3 ± 0.5
FC(F)CC(Cl)CCl>>C=C(Cl)CC(F)F.Cl  18.4 ± 0.6  67.8 ± 0.6
CC#CC(P)NCCl>>C=NC(P)C#CC.Cl  19.1 ± 0.6  25.8 ± 0.6
CC(=O)CCC(Cl)CCl>>CC(=O)CC/C=C/Cl.Cl  20.2 ± 0.6  59.6 ± 0.6
CCC(C)(Cl)C#CCN>>CCC(C)=C=C=CN.Cl  19.3 ± 0.6  50.6 ± 0.6
FC(F)(F)CC(Cl)CCl>>Cl.FC(F)(F)/C=C/CCl  20.2 ± 0.6  62.1 ± 0.6
COCC(Cl)CBr>>COC/C=C/Br.Cl  21.4 ± 0.5  63.3 ± 0.5
N#CCCC(Cl)c1ccc(C#N)cc1>>Cl.N#CC/C=C\c1ccc(C#N)cc1  18.8 ± 1.0  62.1 ± 1.0
C#CCC(Cl)CCC#N>>C#C/C=C/CCC#N.Cl  17.7 ± 0.6  61.5 ± 0.6
CC(C)(C)CC(Cl)CF>>CC(C)(C)C/C=C\F.Cl  16.9 ± 0.6  60.4 ± 0.6
CP(C)C(Cl)CC(=O)O>>CP(C)/C=C/C(=O)O.Cl  16.4 ± 0.6  45.2 ± 0.6
CC(C)C(C)Cl>>C[C@H]1C[C@H]1C.Cl  28.0 ± 0.4  67.2 ± 0.4